Computed reactant, transition state and product (gas phase, no zero-point energy; from a machine-learned potential, ±0.6 kcal/mol)

CC1=C(C)C(C)(C)NN1 → CC1=[NH+][N-]C(C)(C)C1C (hydrogen shift)

Reactant (Å):
C -2.290 -1.404 -0.737
C -1.061 -0.572 -0.655
C -0.116 -0.485 0.290
C -0.015 -1.209 1.588
C 0.796 0.674 -0.092
C 2.274 0.419 0.131
C 0.348 1.948 0.619
N 0.533 0.825 -1.543
N -0.856 0.419 -1.648
H -2.369 -2.070 0.119
H -2.294 -2.014 -1.641
H -3.176 -0.768 -0.762
H -0.031 -0.512 2.429
H -0.837 -1.909 1.722
H 0.918 -1.772 1.659
H 2.862 1.240 -0.277
H 2.490 0.346 1.197
H 2.590 -0.511 -0.343
H 0.398 1.821 1.701
H 0.986 2.784 0.335
H -0.678 2.183 0.341
H 1.073 0.069 -1.972
H -1.057 0.125 -2.593

Transition state (Å), 49.6 kcal/mol above it:
C -2.421 -1.122 -0.608
C -1.116 -0.414 -0.653
C 0.087 -0.627 0.061
C 0.197 -1.513 1.264
C 0.845 0.687 -0.104
C 2.337 0.567 0.092
C 0.293 1.875 0.673
N 0.554 0.768 -1.574
N -0.797 0.492 -1.588
H -2.799 -1.200 0.411
H -2.324 -2.135 -1.004
H -3.164 -0.597 -1.205
H -0.078 -0.977 2.176
H -0.452 -2.385 1.180
H 1.217 -1.871 1.388
H 2.832 1.473 -0.254
H 2.572 0.430 1.149
H 2.733 -0.280 -0.467
H 0.429 1.723 1.745
H 0.824 2.782 0.388
H -0.769 2.019 0.478
H 0.778 -0.673 -1.222
H -1.288 0.603 -2.459

Product (Å), at 12.1 kcal/mol:
C -2.326 -1.257 -0.919
C -1.143 -0.383 -0.722
C 0.097 -0.661 0.075
C -0.129 -1.059 1.523
C 0.893 0.649 -0.174
C 2.388 0.419 -0.255
C 0.571 1.720 0.869
N 0.380 1.167 -1.471
N -0.786 0.561 -1.579
H -2.872 -1.408 0.011
H -2.033 -2.246 -1.288
H -3.017 -0.822 -1.640
H -0.722 -0.315 2.053
H -0.658 -2.011 1.581
H 0.820 -1.178 2.046
H 2.898 1.346 -0.518
H 2.775 0.076 0.705
H 2.620 -0.326 -1.015
H 0.920 1.433 1.861
H 1.059 2.648 0.581
H -0.505 1.898 0.918
H 0.632 -1.484 -0.430
H -1.377 0.858 -2.342

Bond lengths, start to saddle to product (Å; atoms in order): N8–H22 1.02, 1.50, 2.86; C3–H22 2.61, 1.46, 1.10